Lowest calculated barriers found (gas phase, no zero-point energy)

From C[C@@]1(Cl)CN2C[C@H]1O2
1. C=NCC(C)(Cl)C=O; Ea = 29.1 ± 2.1 kcal/mol; reaction energy -41.2 ± 0.6 kcal/mol
2. CC12CN(O)C[C-]1[Cl+]2; Ea = 81.2 ± 0.6 kcal/mol; reaction energy +61.1 ± 0.6 kcal/mol